Computed reactions, easiest found (gas phase, electronic energies; machine-learned potential)

product, barrier, reaction energy (eV)

OC1=C(Cl)C2CN12
OC1=N[C@H]2C[C@@]12Cl	1.00 ± 0.02	-0.55 ± 0.02  ([1,3] shift of a group)
OC1=NCC=C1Cl	1.00 ± 0.02	-2.60 ± 0.02  (ring opening)
OC12CN1C=C2Cl	1.75 ± 0.02	0.13 ± 0.02  ([1,3] shift of a group)
C=[N+]1[CH-]C(Cl)=C1O	1.87 ± 0.09	1.35 ± 0.02  (ring opening)
O=C=C(Cl)C1CN1	2.35 ± 0.02	-0.70 ± 0.02